Lowest calculated barriers found (electronic energies, gas phase; reactants and products apart; machine-learned potential, ±0.5 kcal/mol)

product, barrier, reaction energy (kcal/mol)

# Cl.NCCC(=O)F
F.NCCC(=O)Cl	28	3
NCCC(O)(F)Cl	35	2  (addition)

* * *

# Cl.O=C(F)Cc1ccc(Cl)cc1
OC(F)(Cl)Cc1ccc(Cl)cc1	33	-1  (addition)
O=C(F)C[C@]1(Cl)C=C[C@H](Cl)C=C1	50	18  (addition)
O=C(F)CC1(Cl)C=CC(Cl)=CC1	52	16  (addition)
O=C(F)CC1=CC=C(Cl)C(Cl)C1	53	14  (addition)
O=C(F)C[C@@H]1C=CC(Cl)=C[C@H]1Cl	54	16  (addition)
O=C(F)CC1=CCC(Cl)(Cl)C=C1	54	18  (addition)
O=C(F)CC1=C[C@@H](Cl)[C@H](Cl)C=C1	57	16  (addition)

* * *

# CS(=O)CC(=O)F.Cl
CS(=O)CC(=O)Cl.F	31	3
CS(=O)CC(O)(F)Cl	35	0  (addition)

* * *

# Cl.NC(=O)CC(=O)F
F.NC(=O)CC(=O)Cl	33	5

* * *

# Cl.O=C(F)CB(O)O
F.O=C(Cl)CB(O)O	25	1

* * *

# CC(=O)F.Cl
CC(=O)Cl.F	29	3
CC(O)(F)Cl	34	0  (addition)
C.O=C(F)Cl	79	10

* * *

# Cl.NCC(=O)F
F.NCC(=O)Cl	28	2
NCC(O)(F)Cl	32	-1  (addition)
N.O=C(F)CCl	60	2

* * *

# C=CCC(=O)F.Cl
C=CCC(=O)Cl.F	28	3
C=CCC(O)(F)Cl	34	0  (addition)
CC(Cl)CC(=O)F	39	-20  (addition)
O[C@@]1(F)C[C@H]1CCl	42	12
O=C(F)CCCCl	44	-21  (addition)